Computed reactions, easiest found (gas phase, electronic energies; products apart; closed-shell steps only; machine-learned potential)

CCC(C)(C)C(O)(O)CC

| product | barrier (kcal/mol) | reaction energy (kcal/mol) | kind |
|---|---|---|---|
| CCC(=O)C(C)(C)CC.O | 44 ± 1 | 6 ± 1 | loss of water |
| C/C=C(\O)C(C)(C)CC.O | 66 ± 1 | 16 ± 1 | loss of water |
| CC.CCC(C)(C)C(=O)O | 79 ± 1 | -4 ± 1 | loss of ethane |
| CCC(=O)O.CCC(C)C | 80 ± 1 | -3 ± 1 |  |

CCC(=N)CCO[SiH3]

| product | barrier (kcal/mol) | reaction energy (kcal/mol) | kind |
|---|---|---|---|
| CCC1CCO[SiH2]N1 | 54 ± 1 | -33 ± 1 |  |
| CCC(=N)CC=O.[SiH4] | 77 ± 1 | 42 ± 1 |  |
| C=C.N=CCCO[SiH3] | 89 ± 2 | 30 ± 1 | loss of ethylene |
| CCC#N.CCO[SiH3] | 100 ± 1 | 5 ± 1 |  |
| CC.N#CCCO[SiH3] | 101 ± 1 | 6 ± 1 | loss of ethane |

CC1C[SiH2]P(C)C1

| product | barrier (kcal/mol) | reaction energy (kcal/mol) | kind |
|---|---|---|---|
| C=P[SiH2]CC(C)C | 74 ± 2 | 23 ± 1 |  |
| C.CC1C[SiH]=PC1 | 78 ± 2 | 27 ± 1 | loss of methane |
| C=CC[SiH2]P(C)C | 109 ± 1 | 18 ± 1 |  |